Lowest calculated barriers found (electronic energies, gas phase; relative to separate molecules)

{
 "reactant": "C#CC#CCBr.COP",
 "reactions_kj_mol": [
  {
   "product": "C=C(C#CCBr)POC",
   "barrier": 154,
   "reaction_energy": -172,
   "error": 9,
   "type": "addition"
  }
 ]
}

* * *

{
 "reactant": "C1=NC2PN2C1.CO/C=C\\[SiH3]",
 "reactions_kj_mol": [
  {
   "product": "CO[C@@H](C[SiH3])N1C=CN2P[C@H]21",
   "barrier": 139,
   "reaction_energy": -72,
   "error": 3,
   "type": "addition"
  },
  {
   "product": "CO[C@@H](C=[SiH2])N1CCN2P[C@H]21",
   "barrier": 153,
   "reaction_energy": 29,
   "error": 3,
   "type": "addition"
  },
  {
   "product": "COC[C@@H]([SiH3])P1[C@H]2N=CCN21",
   "barrier": 177,
   "reaction_energy": -114,
   "error": 9,
   "type": "addition"
  },
  {
   "product": "COC[C@@H]([SiH3])[C@@H]1CN2PC2=N1",
   "barrier": 206,
   "reaction_energy": 8,
   "error": 3,
   "type": "addition"
  },
  {
   "product": "CO[C@@H](C[SiH3])[C@@H]1CN2PC2=N1",
   "barrier": 217,
   "reaction_energy": -1,
   "error": 3,
   "type": "addition"
  }
 ]
}